Loss of acetylene, calculated (gas phase, electronic energies; products apart; closed-shell steps only; machine-learned potential, ±0.6 kcal/mol)

(reaction energy; kcal/mol)
C=CC1(OC)C=NCC1=C | C#C.COC1=C(C)CN=C1 | +30
C#CC(C=C)NC | C#C.C=C=CNC | +34
C=CON=C1CCC1 | C#C.O=NC1CCC1 | +48
C=CO[C@@H](Cl)[C@](C)(O)[C@@H](C)Br | C#C.C[C@@H](Br)[C@@](C)(O)[C@@H](O)Cl | +29
C#CC(C=C)NC | C#C.C=C/C=N/C | +14